Lowest calculated barriers found (electronic energies, gas phase; products apart; closed-shell steps only)

Reactions of CS/C=C\C[SiH3]
→ CSCC1C[SiH2]1: ΔE 0.51 ± 0.02 eV   Ea = 2.50 ± 0.02 eV
→ C.S=CC1C[SiH2]1: ΔE 1.07 ± 0.02 eV   Ea = 3.39 ± 0.02 eV
Reactions of FC(F)/C=C/C[SiH3]
→ C=C/C=C/F.F[SiH3]: ΔE -0.56 ± 0.02 eV   Ea = 2.45 ± 0.02 eV
→ FC(F)CC1C[SiH2]1: ΔE 0.38 ± 0.02 eV   Ea = 2.45 ± 0.02 eV
→ C=C/C=C\F.F[SiH3]: ΔE -0.58 ± 0.02 eV   Ea = 2.56 ± 0.02 eV
→ F/C=C/C(F)C[SiH3]: ΔE 0.33 ± 0.02 eV   Ea = 2.74 ± 0.02 eV
→ FC(F)C1CC[SiH2]1: ΔE -0.24 ± 0.02 eV   Ea = 2.89 ± 0.09 eV
→ F.F/C=C/C=C\[SiH3]: ΔE 0.81 ± 0.02 eV   Ea = 3.36 ± 0.02 eV
→ F.F/C=C/C=C/[SiH3]: ΔE 0.74 ± 0.02 eV   Ea = 3.37 ± 0.02 eV
→ F[C@H]1C(C[SiH3])[C@@H]1F: ΔE 0.92 ± 0.02 eV   Ea = 3.39 ± 0.02 eV
→ F.FC=C=CC[SiH3]: ΔE 1.56 ± 0.02 eV   Ea = 3.51 ± 0.02 eV